Calculated reactions (electronic energies, gas phase; relative to separate molecules; closed-shell steps only)

reactant: C/N=C(/C)[C:1]#[N:2].CB1C[CH:4]=C[CH2:3]1
product: C/N=C(/C)[C:1](=[NH:2])[CH:4]1C=[CH:3]B(C)C1
bonds: broken C3–H5; formed C1–C4, N2–H5
reaction energy: -10.7 ± 0.8 kcal/mol
barrier: 29.0 ± 0.9 kcal/mol

reactant: C/[N:1]=[C:2](/C)C#N.CB1C[CH:4]=C[CH2:3]1
product: CB1C[C@@H:4]([N:1](C)[C@@H:2](C)C#N)C=[CH:3]1
bonds: broken C3–H5; formed N1–C4, C2–H5
reaction energy: -15.9 ± 0.8 kcal/mol
barrier: 39.2 ± 0.9 kcal/mol

reactant: C/N=C(/C)[C:1]#[N:2].C1=CCB([CH3:3])C1
product: C/N=C(/C)[C:1](=[NH:2])[CH2:3]B1CC=CC1
bonds: broken C3–H4; formed C1–C3, N2–H4
reaction energy: -5.0 ± 0.8 kcal/mol
barrier: 78.4 ± 2.2 kcal/mol

reactant: OCC1=C[C@H:1]2C[C@@H:2]12
product: OCC1=[CH:2]C[CH:1]=C1
bonds: broken C1–C2
reaction energy: -46.5 ± 0.3 kcal/mol
barrier: 28.6 ± 2.1 kcal/mol

reactant: OC[C:1]1=C[C@H:2]2[CH2:3][C@@H:4]12
product: OC[CH:1]1C=[CH:2][C:4]1=[CH2:3]
bonds: broken C2–C3, C4–H5; formed C1–H5
reaction energy: -17.9 ± 0.3 kcal/mol
barrier: 61.4 ± 2.0 kcal/mol

reactant: OCC1=[CH:1][C@H:2]2[CH2:3][C@@H:4]12
product: OCC1=[CH:4][C:2](=[CH2:3])[CH2:1]1
bonds: broken C2–H5, C3–C4; formed C1–H5
reaction energy: -19.1 ± 0.3 kcal/mol
barrier: 63.3 ± 2.0 kcal/mol

reactant: O[CH2:1]C1=C[C@H:2]2C[C@@H:3]12
product: O/[CH:1]=C1/C=[CH:2]C[CH2:3]1
bonds: broken C1–H4, C2–C3; formed C3–H4
reaction energy: -49.5 ± 0.3 kcal/mol
barrier: 66.0 ± 0.4 kcal/mol

reactant: CC1NN(C)[CH:2]=[C:1]1C
product: C[C@H]1NN(C)[C:2][C@H:1]1C
bonds: broken C2–H3; formed C1–H3
reaction energy: +24.5 ± 0.6 kcal/mol
barrier: 61.1 ± 0.6 kcal/mol

reactant: CC1[C:1](C)=C[N:2](C)[NH:3]1
product: C[C@H]1[C@:1](C)(/C=[N:2]\C)[NH:3]1
bonds: broken N2–N3; formed C1–N3
reaction energy: +2.6 ± 0.6 kcal/mol
barrier: 63.2 ± 2.1 kcal/mol

reactant: CC1=CN(C)[NH:1][CH:2]1C
product: CC1=CN(C)[NH2+:1][C-:2]1C
bonds: broken C2–H3; formed N1–H3
reaction energy: +53.8 ± 0.6 kcal/mol
barrier: 80.5 ± 0.6 kcal/mol

reactant: CC1=C[N:1]([CH3:2])[NH:3]C1C
product: C/C(=C/[N:1]=[CH2:2])C(C)[NH2:3]
bonds: broken N1–N3, C2–H4; formed N3–H4
reaction energy: -10.4 ± 0.6 kcal/mol
barrier: 81.4 ± 0.6 kcal/mol